Calculated reaction energies (electronic energies, gas phase; relative to separate molecules; products apart, ions in contact; ±0.6 kcal/mol)

# CSC1(C=O)CCCN1

| product | reaction energy (kcal/mol) | kind |
|---|---|---|
| C=S.O/C=C1/CCCN1 | 36 |  |
| C=S.O/C=C1\CCCN1 | 39 |  |
| CS[C@@]12C[C@@H](CN1)[C@H]2O | 18 |  |
| C=S.O=CC1CCCN1 | 31 |  |
| C=NC(C=O)(CC)SC | 16 |  |


# CN=C=S.[CH2-][S+](C)C

| product | reaction energy (kcal/mol) | kind |
|---|---|---|
| C/N=C(/[S-])C[S+](C)C | -18 | addition |
| CC[S+](C)C.N#C[S-] | -39 | substitution at carbon |


# CCC1CC=C=C(C)O1

| product | reaction energy (kcal/mol) | kind |
|---|---|---|
| C=CC#CC.CCC=O | 1 | retro-[4+2] cycloaddition |
| C[C@@H]1[C@H]2[C@H]3C[C@@H]1O[C@@]23C | -42 |  |
| CC=C=CCC(=O)CC | -25 |  |